Calculated barriers (gas phase, electronic energies; relative to the pair in contact; closed-shell steps only; ±0.3 kcal/mol)

# CC#[O+].CC(=O)OO
→ CC(=O)O/[O+]=C(\C)O: activation energy 44.1 kcal/mol  (addition)